Lowest calculated barriers found (electronic energies, gas phase; reactants and products apart; closed-shell steps only)

Start: CCN.NO

| product | barrier (kJ/mol) | reaction energy (kJ/mol) | kind |
|---|---|---|---|
| CC(N)ON.[H][H] | 339 ± 2 | 41 ± 2 |  |

Start: NCC1CCC1.NO

| product | barrier (kJ/mol) | reaction energy (kJ/mol) | kind |
|---|---|---|---|
| N.NOCC1CCC1 | 306 ± 2 | -7 ± 2 |  |

Start: NCc1ccco1.c1c[nH]cn1

| product | barrier (kJ/mol) | reaction energy (kJ/mol) | kind |
|---|---|---|---|
| NC[C@]12C=C[C@H](O1)[C@H]1NC=CN12 | 165 ± 4 | 98 ± 4 | [4+2] cycloaddition |
| NC[C@]1([C@H]2C=NC=N2)CC=CO1 | 193 ± 4 | 24 ± 4 | addition |
| NC[C@H]1OC=C[C@@H]1[C@H]1C=NC=N1 | 205 ± 4 | 39 ± 4 | addition |
| NC[C@H]1OC=C[C@@H]1n1ccnc1 | 228 ± 4 | -17 ± 4 | addition |
| C1=NCNC1NCc1ccco1 | 286 ± 4 | 37 ± 4 | addition |

Start: NCB(O)O.c1c[nH]cn1

| product | barrier (kJ/mol) | reaction energy (kJ/mol) | kind |
|---|---|---|---|
| C1=NC=NC1.[NH3+]CB([O-])O | 149 ± 3 | 223 ± 3 |  |
| CN.OB(O)c1cnc[nH]1 | 247 ± 3 | -26 ± 3 |  |
| NC[C@H]1NC=N[C@H]1B(O)O | 254 ± 3 | -29 ± 3 |  |
| OB(O)CNC1NC=CN1 | 256 ± 3 | 47 ± 3 | addition |
| OB(O)CNC1CNC=N1 | 279 ± 3 | 7 ± 3 | addition |

Start: NCc1cccs1.c1c[nH]cn1

| product | barrier (kJ/mol) | reaction energy (kJ/mol) | kind |
|---|---|---|---|
| NC[C@]12SC=C[C@H]1[C@@H]1C=N[C@H]2N1 | 141 ± 4 | 51 ± 4 | [4+2] cycloaddition |
| NC[C@]1([C@H]2C=NC=N2)CC=CS1 | 207 ± 4 | 37 ± 4 | addition |
| N/C=C1\SC=C[C@H]1[C@@H]1CN=CN1 | 212 ± 4 | 35 ± 4 | addition |
| NCC1(n2ccnc2)CC=CS1 | 215 ± 4 | 1 ± 4 | addition |
| NCC1=CC[C@H]([C@H]2C=NC=N2)S1 | 223 ± 4 | 40 ± 4 | addition |
| NCC1=CC[C@H]([C@@H]2C=NC=N2)S1 | 227 ± 4 | 40 ± 4 | addition |
| C1=NCC(NCc2cccs2)N1 | 280 ± 4 | 5 ± 4 | addition |
| NCC1=C=C[C@H]([C@H]2CNC=N2)S1 | 382 ± 4 | 280 ± 4 | addition |

Start: C#CCN.C=CC(=C)C

| product | barrier (kJ/mol) | reaction energy (kJ/mol) | kind |
|---|---|---|---|
| CC1=CCC=C(CN)C1 | 112 ± 3 | -251 ± 3 | [4+2] cycloaddition |
| C=C(C)CCC=C=CN | 131 ± 3 | -103 ± 3 | addition |
| C=CC(C)(C)C=C=CN | 160 ± 3 | -100 ± 3 | addition |